[4+2] cycloaddition, calculated (electronic energies, gas phase; relative to separate molecules; from a machine-learned potential)

barrier, reaction energy in kJ/mol
C[SiH2]CC=O.O=C(O)C#CF>>C[SiH2]CC1OC(O)=C=C(F)O1  86 ± 3  -36 ± 3
C/N=C1\CC1=S.COC1=CN1O>>CO[C@@]12SC3=C(C3)N(C)[C@@H]1N2O  79 ± 4  -224 ± 4
C=CC1=CC(=O)N=N1.N#CPCl>>[O-]C1=CC2=CCN=C(PCl)[N+]2=N1  150 ± 4  -39 ± 9
C=C(C)C(=O)Cl.C=CC(C)NS>>CC1=C(Cl)OC[C@@H]([C@@H](C)NS)C1  125 ± 4  -67 ± 4
C1=CC2=CC2O1.C=CO/N=C\O>>C=CON1[C@@H]2C3=C[C@@H](O[C@@H]32)[C@@H]1O  101 ± 4  2 ± 4
S=C1C=C1.SC1=COPC1>>S[C@@]12CPO[C@@H]1SC1=C[C@@H]12  84 ± 3  -63 ± 3
C=C1C=NC1.O=C(Cl)/N=N\Br>>ClC1(/N=N\Br)OCC2=CN1C2  222 ± 3  203 ± 3
C=CC1=CC(=O)N=N1.N#CPCl>>C=CC1=NN2C(=O)C1N=C2PCl  109 ± 4  -1 ± 4
C1=CC2=CC2O1.C=CO/N=C\O>>O/C=N\O[C@@H]1C[C@@H]2C=C3[C@H]1[C@@H]3O2  89 ± 4  -108 ± 4
C=C/C=C/O.NCBC#CO>>NCBC1=C(O)C(O)C=CC1  84 ± 3  -250 ± 3
Brc1ccncn1.N=C=C(O)CS>>O/C(CS)=C1/N[C@@H]2N=C[C@H]1C(Br)=N2  85 ± 4  -77 ± 4
C=C(O)C(=C)Cl.C=CC(=O)CO>>C=C(O)C1(Cl)CC=C(CO)OC1  139 ± 4  -97 ± 4